Substituent effects on [R]C1CO1 with cyanomethanide, computed (electronic energies, gas phase; relative to the pair in contact; lowest routes found)

R = 4-fluorophenyl: Fc1ccc(C2CO2)cc1.[CH2-]C#N → N#CCCC([O-])c1ccc(F)cc1

| R | barrier (kcal/mol) | reaction energy (kcal/mol) |
|---|---|---|
| methoxy | 10.3 ± 0.6 | -47.1 ± 0.6 |
| H | 11.1 ± 0.4 | -37.9 ± 0.5 |
| 4-fluorophenyl | 11.1 ± 0.9 | -40.3 ± 0.9 |
| chloromethyl | 11.5 ± 0.6 | -43.1 ± 0.6 |
| difluoromethyl | 11.6 ± 0.6 | -44.2 ± 0.6 |
| allyl | 11.7 ± 0.7 | -37.9 ± 0.7 |
| acetyl | 12.5 ± 0.7 | -41.8 ± 0.6 |
| methoxymethyl | 12.5 ± 0.6 | -35.2 ± 0.6 |